[R]CC(=O)F with 1,3-butadiene ([4+2] cycloaddition): computed barriers for 5 substituents R (gas phase, electronic energies; relative to separate molecules; lowest routes found; ±3 kJ/mol)

R = trifluoromethoxy: C=CC=C.O=C(F)COC(F)(F)F → FC(F)(F)OCC1(F)CC=CCO1

barrier, reaction energy (kJ/mol)
- trifluoromethoxy  118  -85
- trifluoromethyl  134  -76
- methylthio  132  -73
- fluoro  121  -81
- H  141  -64